Calculated reaction path (electronic energies, gas phase; machine-learned potential, ±3 kJ/mol)

CC(C)[C@@](C)(S)[C@H](C)N → C=C(C(C)C)C(C)N.S (loss of hydrogen sulfide)

26
reactant, positions in Å
C 1.656 0.160 1.412
C 0.927 -0.722 0.397
C 0.964 -2.148 0.948
C -0.504 -0.259 -0.006
C -1.320 -1.436 -0.551
S -1.477 0.310 1.444
C -0.462 0.818 -1.126
C 0.427 2.029 -0.866
N -1.825 1.204 -1.489
H 1.249 -0.006 2.409
H 1.602 1.224 1.200
H 2.709 -0.120 1.438
H 1.497 -0.712 -0.541
H 0.667 -2.895 0.217
H 1.978 -2.381 1.272
H 0.311 -2.233 1.818
H -1.507 -2.184 0.216
H -0.770 -1.907 -1.367
H -2.267 -1.077 -0.942
H -0.663 1.286 1.859
H -0.048 0.288 -1.991
H 1.479 1.768 -0.777
H 0.331 2.718 -1.705
H 0.116 2.564 0.033
H -2.268 1.645 -0.691
H -1.797 1.889 -2.233

26
transition state, 241 kJ/mol above the reactant
C 1.381 -0.108 1.620
C 1.037 -0.883 0.337
C 1.041 -2.382 0.635
C -0.241 -0.416 -0.300
C -1.496 -1.028 -0.017
S -1.672 1.439 1.465
C -0.139 0.594 -1.403
C 0.819 1.756 -1.119
N -1.452 1.023 -1.851
H 0.610 -0.265 2.372
H 1.447 0.961 1.442
H 2.337 -0.471 2.001
H 1.830 -0.679 -0.388
H 0.747 -2.973 -0.231
H 2.044 -2.685 0.933
H 0.370 -2.619 1.460
H -1.450 -1.986 0.488
H -2.191 -0.976 -0.851
H -2.015 -0.283 0.744
H -2.197 2.454 2.176
H 0.308 -0.001 -2.217
H 1.820 1.426 -0.844
H 0.903 2.367 -2.016
H 0.404 2.359 -0.311
H -1.885 1.555 -1.099
H -1.352 1.639 -2.646

26
product, 65 kJ/mol relative to the reactant
C 1.436 -0.323 1.520
C 1.110 -1.044 0.210
C 1.115 -2.554 0.433
C -0.194 -0.547 -0.386
C -1.378 -0.990 0.042
S -1.753 2.260 1.802
C -0.078 0.460 -1.511
C 0.811 1.653 -1.139
N -1.395 0.879 -1.986
H 0.670 -0.540 2.264
H 1.478 0.757 1.392
H 2.396 -0.658 1.912
H 1.905 -0.820 -0.508
H 0.872 -3.090 -0.483
H 2.097 -2.879 0.777
H 0.389 -2.839 1.195
H -1.448 -1.730 0.828
H -2.297 -0.652 -0.413
H -2.217 1.010 1.713
H -2.891 2.722 2.330
H 0.404 -0.065 -2.344
H 1.819 1.354 -0.856
H 0.889 2.324 -1.994
H 0.368 2.209 -0.312
H -1.823 1.480 -1.290
H -1.282 1.445 -2.817

Bond lengths, start to saddle to product (Å; atoms in order): C4–S6 1.84, 2.93, 3.89; C5–H19 1.09, 1.18, 2.74; S6–H19 2.87, 1.90, 1.34


COC(=O)OC(SC)=C(O)O → COC(=O)OC(=C=O)SC.O (loss of water)

19
reactant, positions in Å
C 0.797 -3.266 -0.204
O 0.304 -2.129 -0.927
C 0.503 -0.971 -0.321
O 1.010 -0.840 0.775
O 0.092 0.000 -1.122
C -0.121 1.306 -0.611
S -1.670 1.977 -0.982
C -2.693 1.114 0.235
C 0.883 1.993 -0.034
O 0.741 3.285 0.298
O 2.098 1.506 0.253
H 0.271 -3.367 0.740
H 1.861 -3.159 -0.018
H 0.603 -4.117 -0.846
H -3.718 1.436 0.067
H -2.633 0.038 0.091
H -2.388 1.381 1.243
H 1.508 3.512 0.833
H 1.968 0.585 0.552

19
transition state, 190 kJ/mol above the reactant
C 0.931 -3.155 -0.128
O 0.414 -2.065 -0.906
C 0.522 -0.881 -0.334
O 0.968 -0.697 0.786
O 0.103 0.043 -1.182
C -0.230 1.340 -0.704
S -1.797 1.924 -1.116
C -2.809 1.093 0.133
C 0.676 2.094 -0.058
O 0.753 3.228 0.510
O 2.016 1.554 0.234
H 0.393 -3.233 0.812
H 1.989 -3.007 0.066
H 0.771 -4.036 -0.737
H -3.839 1.390 -0.052
H -2.730 0.013 0.035
H -2.511 1.408 1.129
H 1.933 2.564 0.797
H 1.862 0.708 0.736

19
product, 56 kJ/mol relative to the reactant
C 1.077 -2.815 -0.786
O 0.690 -1.629 -1.492
C 0.177 -0.687 -0.721
O -0.026 -0.766 0.463
O -0.088 0.374 -1.501
C -0.649 1.474 -0.844
S -2.340 1.678 -0.574
C -2.606 0.967 1.070
C 0.131 2.507 -0.555
O 0.753 3.447 -0.294
O 2.349 0.769 0.619
H 0.210 -3.271 -0.318
H 1.819 -2.573 -0.030
H 1.498 -3.470 -1.540
H -3.656 1.139 1.297
H -2.387 -0.094 1.075
H -1.987 1.480 1.801
H 2.805 1.378 1.201
H 1.646 0.379 1.147

Bond lengths, start to saddle to product (Å; atoms in order): C9–O11 1.34, 1.47, 3.05; O10–H18 0.96, 1.38, 3.28; O11–H18 2.17, 1.16, 0.96